Calculated reactions, lowest barriers found (electronic energies, gas phase; reactants and products apart; closed-shell steps only)

From C[C@@H]1C[C@@](C)([C@@H](C)F)O1
- C=CC.CC(=O)C(C)F: barrier 2.65 ± 0.03 eV, ΔE = 0.38 ± 0.03 eV  (retro-[2+2] cycloaddition)
- C=C(C)C(C)F.CC=O: barrier 2.72 ± 0.03 eV, ΔE = 0.48 ± 0.03 eV  (retro-[2+2] cycloaddition)
- C=C(C[C@@H](C)O)[C@@H](C)F: barrier 2.73 ± 0.03 eV, ΔE = -0.10 ± 0.03 eV
- C=CC[C@](C)(O)[C@@H](C)F: barrier 2.74 ± 0.03 eV, ΔE = -0.17 ± 0.03 eV
- C[C@@H]1[CH-][C@@](C)([C@@H](C)F)[OH+]1: barrier 4.12 ± 0.03 eV, ΔE = 3.84 ± 0.03 eV  (hydrogen shift)
- C/C=C/[C@](C)(O)[C@@H](C)F: barrier 4.46 ± 0.03 eV, ΔE = -0.24 ± 0.03 eV

---

From C[C@@H]1C[C@@H]1C.ClC1C=C1
- C[C@@H]1[C@@H]2[C@@H](Cl)[C@@H]2C[C@@H]1C: barrier 2.92 ± 0.09 eV, ΔE = -2.97 ± 0.03 eV

---

From CC1N/C1=N\N=C=S
- C/C=C([NH-])\N=N\C#[S+]: barrier 1.29 ± 0.09 eV, ΔE = 1.01 ± 0.09 eV  (ring opening)
- C/C=C1\N=NC(=S)N1: barrier 1.59 ± 0.03 eV, ΔE = -1.71 ± 0.02 eV  ([1,5] shift of a group)
- CC1N/C1=N\SC#N: barrier 1.69 ± 0.09 eV, ΔE = -0.53 ± 0.02 eV  ([1,3] shift of a group)
- CC=N.[C-]#[N+]N=C=S: barrier 1.92 ± 0.02 eV, ΔE = 0.86 ± 0.02 eV  (retro-[2+1] cycloaddition)

---

From NOC1CO1
- NOCC=O: barrier 2.35 ± 0.02 eV, ΔE = -0.63 ± 0.02 eV
- CC(=O)ON: barrier 2.60 ± 0.09 eV, ΔE = -1.89 ± 0.02 eV
- OCC1NO1: barrier 2.76 ± 0.02 eV, ΔE = -0.37 ± 0.02 eV

---

From CC(S)=C=C(O)C(S)CN
- C/C(S)=C\[C@@]1(O)S[C@H]1CN: barrier 1.04 ± 0.03 eV, ΔE = -0.55 ± 0.03 eV
- CC(=S)/C=C(/O)C(S)CN: barrier 1.71 ± 0.03 eV, ΔE = -0.99 ± 0.03 eV  ([1,3] hydrogen shift)
- CC(=S)/C=C(\O)C(S)CN: barrier 1.75 ± 0.03 eV, ΔE = -1.25 ± 0.03 eV  ([1,3] hydrogen shift)
- CC#CC(=O)C(S)CN.S: barrier 1.84 ± 0.03 eV, ΔE = 0.42 ± 0.03 eV  (loss of hydrogen sulfide)
- C/C(S)=C/C(O)=C/S.C=N: barrier 1.96 ± 0.03 eV, ΔE = 0.13 ± 0.03 eV
- C/C(S)=C/C(=O)C(S)CN: barrier 2.22 ± 0.03 eV, ΔE = -1.34 ± 0.03 eV  ([1,3] hydrogen shift)
- C[C@@H](S)C1=C(O)[C@H](CN)S1: barrier 2.80 ± 0.03 eV, ΔE = -0.72 ± 0.03 eV

---

From C/C(=C/S)C(C)(N)Cl
- C/C(N)=C(/C)C=S.Cl: barrier 0.32 ± 0.02 eV, ΔE = 0.19 ± 0.02 eV  (loss of hydrogen chloride)
- CC(=N)/C(C)=C\S.Cl: barrier 0.69 ± 0.02 eV, ΔE = 0.42 ± 0.02 eV  (loss of hydrogen chloride)
- C=C(N)/C(C)=C\S.Cl: barrier 0.97 ± 0.03 eV, ΔE = 0.66 ± 0.02 eV  (loss of hydrogen chloride)
- C[C@@H](C=S)[C@@](C)(N)Cl: barrier 2.74 ± 0.02 eV, ΔE = -0.15 ± 0.02 eV  ([1,3] hydrogen shift)
- C=C(Cl)/C(C)=C\S.N: barrier 3.34 ± 0.02 eV, ΔE = 0.77 ± 0.02 eV  (loss of ammonia)
- C[C@@]1(Cl)N[C@@]1(C)CS: barrier 3.54 ± 0.02 eV, ΔE = 0.48 ± 0.02 eV